Calculated relative energies of isomers, kcal/mol (electronic energies, gas phase; best shapes found; from a machine-learned potential, ±0.5 kcal/mol)

| isomer | energy |
|---|---|
| C[C@H]1C(=O)[C@H]1C | 0 |
| COC1=CC1C | 32 |
| C/C=C\[C]OC | 37 |

| isomer | energy |
|---|---|
| [OH+]=C1CCCCO1 | 0 |
| C=CCCC(O)=[OH+] | 13 |
| OC1(O)C[CH+]CC1 | 43 |

| isomer | energy |
|---|---|
| C#CC1=NCS1 | 0 |
| C#CC(=S)N=C | 2 |
| C1=C2SC2=NC1 | 23 |
| C=[N+]1C=C=C1[S-] | 48 |
| C=NC1=C=CS1 | 60 |

| isomer | energy |
|---|---|
| C=N[C@]1(F)CCCC[C@@H]1O | 0 |
| C/N=C(\F)CCCCC=O | 10 |
| C/N=C(\F)CCC/C=C/O | 19 |
| C=CCCC(O)/C(F)=N/C | 21 |

| isomer | energy |
|---|---|
| N=C/C=C/[SiH3] | 0 |
| [SiH3]N1C=CC1 | 9 |
| [SiH3]C1C=CN1 | 22 |
| C1N[C@H]2[SiH2][C@@H]12 | 33 |
| [SiH3]C1=[NH+][CH-]C1 | 48 |
| [SiH3]C1C=[NH+][CH-]1 | 48 |
| [SiH2-]C1CC=[NH+]1 | 62 |
| [SiH2-]C1C=C[NH2+]1 | 66 |

| isomer | energy |
|---|---|
| CCC(=N)COC | 0 |
| C/C=C(/N)COC | 4 |
| CC/C(N)=C\OC | 5 |

| isomer | energy |
|---|---|
| C=C1S/C(=C/C)C1=O | 0 |
| C=C1C(=O)[C@H]2S[C@@]12C | 10 |
| C=C1C(=O)C(=S)C1C | 11 |

| isomer | energy |
|---|---|
| CC1=[BH-]C(=[NH2+])C(C)(C)C1 | 0 |
| C=C(C)BC(N)=C(C)C | 10 |
| C=C(C)C(=[NH2+])[BH-]=C(C)C | 25 |

| isomer | energy |
|---|---|
| C/N=C/[C@]1(C)OC(=O)[C@@H]1Cl | 0 |
| C/N=C/C(C)(O)C(Cl)=C=O | 18 |
| CN[C@H]1O[C@@]1(C)C(Cl)=C=O | 33 |

| isomer | energy |
|---|---|
| C[C@]1(F)CC[C@H](N)O1 | 0 |
| CC(O)(F)CCC=N | 7 |
| CC(O)(F)C/C=C/N | 11 |